Loss of dimethylamine, calculated (gas phase, no zero-point energy; products apart; closed-shell steps only; ±0.6 kcal/mol)

reaction energy in kcal/mol
CN(C)C(=O)CCO | CNC.O=C1CCO1 | 29.6
CN(C)C(=O)CCN | CNC.O=C1CCN1 | 27.5
CN(C)C(=O)CCCO | CNC.O=C1CCCO1 | 12.8
CN(C)C(=O)CC(=O)O | CNC.O=C1CC(=O)O1 | 38.9